Isomers, calculated energies in eV (electronic energies, gas phase; best shapes found; from a machine-learned potential, ±0.02 eV)

| isomer | energy |
|---|---|
| N=C1CCOC(=N)O1 | 0.00 |
| N=C1OCC=C(N)O1 | 0.32 |
| N=C=CCOC(=N)O | 0.94 |